Addition, calculated barrier and reaction energy (electronic energies, gas phase; relative to separate molecules; closed-shell steps only; machine-learned potential, ±0.04 eV)

barrier, reaction energy in eV
C=C1CN=C1P.CC1=CC(=O)S1 | C=C1C=N[C@]1(P)[C@H]1C(=O)S[C@@H]1C | 1.35 | -1.38
C1=CCC=C1.O=C(O)CC(=O)Cl | O=C(O)[C@H](C(=O)Cl)[C@H]1C=CCC1 | 1.78 | -0.88
Nc1ccccc1.O=C(Cl)CC1CO1 | N[C@]1(O/C(Cl)=C\[C@@H]2CO2)C=CC=CC1 | 1.97 | 1.46
CCCC(=O)Cl.c1ccoc1 | CC/C=C(/Cl)OC1CC=CO1 | 2.07 | 0.67
N#CCCC(=O)Cl.Nc1ccccc1 | N#CC/C=C(/Cl)OC1C=CC(N)=CC1 | 2.51 | 1.66
C=C1CSC1.CC(O)(F)CP | CC1([C@H](P)[C@](C)(O)F)CSC1 | 3.58 | -0.94